Calculated relative energies of isomers, kJ/mol (gas phase, no zero-point energy; best shapes found; machine-learned potential)

| isomer | energy |
|---|---|
| CO/C=N\OC | 0 |
| CO/C=[N+](/C)[O-] | 15 ± 2 |
| COC(C)N=O | 15 ± 2 |

| isomer | energy |
|---|---|
| SCO[SiH2]c1ccc(Cl)cc1 | 0 |
| S[C@H]1O[SiH2]C2=CC=C(Cl)C[C@H]21 | 64 ± 3 |
| ClC1=CCC2(C=C1)[SiH2]OCS2 | 75 ± 3 |
| ClC1=C[C@H]2SCO[SiH2][C@@H]2C=C1 | 77 ± 3 |

| isomer | energy |
|---|---|
| CC[Si](C)(C)O[SiH2]OC(F)(F)F | 0 |
| C[Si](C)(C)CO[SiH2]OC(F)(F)F | 180 ± 4 |
| C[Si](C)(C)OC[SiH2]OC(F)(F)F | 187 ± 4 |
| C[Si](C)(CO)C[SiH2]OC(F)(F)F | 278 ± 4 |
| C[Si](C)(C)C[OH+][SiH-]OC(F)(F)F | 403 ± 4 |

| isomer | energy |
|---|---|
| FC(F)CO[SiH](F)S | 0 |
| FC(F)(F)CO[SiH2]S | 180 ± 2 |
| FC(F)(F)C[OH+][SiH2][S-] | 325 ± 2 |

| isomer | energy |
|---|---|
| C=C[SiH2]O[SiH2]C | 0 |
| C1C[SiH2]OC[SiH2]1 | 123 ± 2 |
| CC1[SiH2]CO[SiH2]1 | 125 ± 2 |
| C=C[SiH2]OC[SiH3] | 228 ± 2 |

| isomer | energy |
|---|---|
| C[SiH](O)Cl | 0 |
| CO[SiH2]Cl | 110 ± 1 |
| C[Cl+][SiH2][O-] | 333 ± 1 |

| isomer | energy |
|---|---|
| CCO[SiH](OC)S(C)(=O)=O | 0 |
| COCCO[SiH2]OS(C)=O | 78 ± 3 |
| COCCO[SiH2]S(C)(=O)=O | 187 ± 3 |
| COCCO[SiH]=S(C)(=O)O | 339 ± 3 |
| C=S(=O)(O)[SiH2]OCCOC | 358 ± 3 |
| COC1CO[SiH2]S1(C)(=O)O | 418 ± 3 |

| isomer | energy |
|---|---|
| CC(=S)/C(N)=N/C(C)(C)O | 0 |
| C=C(S)C(=N)NC(C)(C)O | 19 ± 3 |
| C=C(S)/C(N)=N/C(C)(C)O | 22 ± 3 |

| isomer | energy |
|---|---|
| C=COc1cnoc1C(C)C | 0 |
| C=COC(=C=C(C)C)/C=N/O | 166 ± 3 |
| CC(C)(C#CCN=O)CC=O | 175 ± 3 |
| C=COC(=C=C(C)C)/C=[NH+]\[O-] | 214 ± 3 |
| C=COC(=C=C(C)C)CN=O | 235 ± 3 |

| isomer | energy |
|---|---|
| CC1=C(Cl)[C@H]1[C@H]1NCC1=O | 0 |
| C=C1[C@@H]2[C@H]3NC[C@@]3(O)[C@]12Cl | 5 ± 3 |
| CC1=CC1(Cl)OC1=CNC1 | 85 ± 3 |